Calculated relative energies of isomers, kJ/mol (electronic energies, gas phase; best shapes found; ±2 kJ/mol)

NC(=O)OC(/C=C/[SiH3])C(Br)Br < NC(=O)/C(=C\[SiH3])C(O)C(Br)Br < N=C(O)/C(=C\[SiH3])C(O)C(Br)Br < N[C@]1(O)O[C@H](C(Br)Br)/C1=C/[SiH3]
0, 15, 78, 125

---

CCNOCC(=O)CC < CCNOC(C=O)CC < C/C=C(/CO)ONCC < CCNOC1(CC)CO1
0, 9, 44, 72

---

CC(Cl)C=C=N < CC=C=C(N)Cl < NC#CCCCl < CC(Cl)C#CN
0, 49, 54, 55

---

CN/C(CN)=N\O < CN/C(CN)=N/O < CN/C(CN)=[NH+]\[O-] < CN/C(=C/N)NO < CNC1(CN)NO1 < C/[NH+]=C(/CN)O[NH-]
0, 3, 46, 67, 75, 181